Loss of ammonia, calculated barrier and reaction energy (gas phase, electronic energies; products apart; closed-shell steps only; from a machine-learned potential, ±3 kJ/mol)

(barrier, reaction energy; kJ/mol)
- CC1=C([C@@H](N)O)C[C@@H]1C → CC1=C(C=O)CC1C.N: 181, +28
- C=C=C1CN=CC(N)O1 → C=C=C1C=NC=CO1.N: 216, +53
- C[C@@H]1C=C[C@@](C)(N)N1 → CC1=NC(C)C=C1.N: 231, +11
- C[C@@H]1C(Cl)[C@@H](C)C1(N)N → C[C@H]1C(=N)[C@H](C)C1Cl.N: 244, +62
- CC(N)(N)C(CN)P(N)O → CC(=N)C(CN)P(N)O.N: 247, +32
- CC1(N)CC=CS1 → Cc1cccs1.N: 260, -9
- CC1=C(S)C(N)OC1 → Cc1cocc1S.N: 260, +31
- C=C(N)C(OC)C(=N)N → C=C(N)C(C#N)OC.N: 275, +60
- CS/C(C)=C(\CCl)CCN → C=C/C(CCl)=C(\C)SC.N: 280, +48
- C#CNCC(C)(N)CON → C#CNC/C(C)=C/ON.N: 321, +72
- C[C@@H]1OP[C@@H](N)[C@]1(C)Cl → C[C@@H]1OP=C[C@]1(C)Cl.N: 325, +29
- C/C=C(\N)C[SiH](C)CC → CC#CC[SiH](C)CC.N: 483, +120